[1,3] shift of a group: 11 computed examples (electronic energies, gas phase; closed-shell steps only)

barrier in kcal/mol
- CON(N)C(C)=C=C=C=O → COC(=C=C=O)/C(C)=N/N: 19.1 ± 0.7
- COCC/C=[NH+]\[B-](F)(F)F → COCCC(F)NB(F)F: 42.2 ± 0.7
- NC1NSSCN1C=O → C=[N+]1[C@@H](N)NSS[C@H]1[O-]: 55.5 ± 2.1
- C=C(N)[C@]1(CN)C[C@H]1C → CC1CCC(N)=C1CN: 57.6 ± 2.1
- CC1=CCCSC1(C)O → CC1=C(C)C(O)CCS1: 65.4 ± 0.6
- CSCC(=N)[O-] → C=C([O-])NSC: 67.6 ± 2.0
- C=NC(C)C#CCO → C=C=C(O)C(C)N=C: 67.9 ± 0.6
- C=NCCSCN → C=NCC[NH2+]C[S-]: 70.8 ± 0.5
- CCC1(O)N=N1 → CCC1=NN1O: 72.0 ± 0.6
- C=C=C(C)N(C)C#N → C=C(C)/C(C)=N/C#N: 74.8 ± 0.6
- COc1cc([N+](=O)[O-])n[nH]1 → COc1cc(=[N+]=O)n([O-])[nH]1: 89.3 ± 0.7